Lowest calculated barriers found (gas phase, no zero-point energy; reactants and products apart)

C=CNCC#N.O=c1ccnno1
  N#CC/N=C/CC1(O)C=CN=NO1   energy change -0.31 ± 0.04 eV, Ea = 1.09 ± 0.04 eV  (addition)

C=CO/C(=C\C)C(C)[SiH3]
  C=C[C@]1([C@H](C)[SiH3])O[C@@H]1C   energy change 0.14 ± 0.03 eV, Ea = 2.05 ± 0.03 eV
  CC=C=C(C)[SiH3].CC=O   energy change 0.65 ± 0.03 eV, Ea = 2.41 ± 0.03 eV  (loss of acetaldehyde)
  C[C@H]([SiH3])[C-]1[O+]=CC[C@H]1C   energy change 1.27 ± 0.09 eV, Ea = 2.64 ± 0.03 eV  (ring closure (ring of 5))
  C=C.C=CC(=O)C(C)[SiH3]   energy change 0.25 ± 0.03 eV, Ea = 2.66 ± 0.03 eV  (loss of ethylene)
  C=C[C@H](C)C(=O)[C@H](C)[SiH3]   energy change -0.88 ± 0.03 eV, Ea = 2.87 ± 0.03 eV  ([1,3] shift of a group)
  C[C@H]1CC=C([C@@H](C)[SiH3])O1   energy change -0.96 ± 0.03 eV, Ea = 3.86 ± 0.03 eV

C=C(C)CC(=O)/C=C(\C)[O-]
  C=C([CH2-])CC(=O)CC(C)=O   energy change 1.52 ± 0.02 eV, Ea = 1.90 ± 0.02 eV  ([1,5] hydrogen shift)
  CC(=O)C1C[C-](C)CC1=O   energy change 1.66 ± 0.03 eV, Ea = 2.17 ± 0.02 eV  (ring closure (ring of 5))
  C=C(C)/C=C(\[O-])CC(C)=O   energy change 0.33 ± 0.02 eV, Ea = 2.95 ± 0.02 eV  ([1,3] hydrogen shift)
  C=C(C)CC(=O)/C(C)=C/[O-]   energy change 0.08 ± 0.02 eV, Ea = 5.48 ± 0.02 eV

NN/C(=C/O)CCC=S
  C=CSC(O)C(=C)NN   energy change 0.02 ± 0.03 eV, Ea = 1.11 ± 0.03 eV  ([3,3] sigmatropic shift)
  N/N=C1/CCCSC1O   energy change -1.26 ± 0.03 eV, Ea = 1.30 ± 0.03 eV
  N/N=C(/CO)CCC=S   energy change -0.47 ± 0.03 eV, Ea = 2.48 ± 0.03 eV  ([1,3] hydrogen shift)
  NNC(C=O)CCC=S   energy change -0.33 ± 0.03 eV, Ea = 2.96 ± 0.03 eV  ([1,3] hydrogen shift)
  CC/C(=C\OC=S)NN   energy change -0.25 ± 0.03 eV, Ea = 3.67 ± 0.03 eV